Calculated reaction energies (gas phase, electronic energies; relative to separate molecules; ±4 kJ/mol)

{"reactant": "Nc1ccccc1.O=C(Cl)CC1CO1", "reactions_kj_mol": [{"product": "O[C@](Cl)(C[C@H]1CO1)Nc1ccccc1", "reaction_energy": -31, "type": "addition"}, {"product": "N[C@]1(O/C(Cl)=C\\[C@@H]2CO2)C=CC=CC1", "reaction_energy": 141, "type": "addition"}, {"product": "N=C1C=CC=C[C@H]1[C@@](O)(Cl)C[C@@H]1CO1", "reaction_energy": 82, "type": "addition"}, {"product": "N=C1C=CC=C[C@H]1O[C@@H](Cl)C[C@H]1CO1", "reaction_energy": 124, "type": "addition"}, {"product": "N[C@@H]1C=C[C@@H]([C@]2(CC(=O)Cl)CO2)C=C1", "reaction_energy": 49, "type": "addition"}]}